Calculated barriers (gas phase, electronic energies; relative to separate molecules; closed-shell steps only; machine-learned potential)

{
 "reactant": "C=C(C)COCF",
 "reactions_kcal_mol": [
  {
   "product": "C=C(C)C.O=CF",
   "barrier": 45.1,
   "error": 0.5
  },
  {
   "product": "C=C(C)CF.C=O",
   "barrier": 64.4,
   "error": 0.5,
   "type": "loss of formaldehyde"
  },
  {
   "product": "CC(C)=COCF",
   "barrier": 76.3,
   "error": 0.5,
   "type": "[1,3] hydrogen shift"
  },
  {
   "product": "C=C1CCOC1.F",
   "barrier": 78.0,
   "error": 0.5,
   "type": "loss of hydrogen fluoride"
  },
  {
   "product": "CC1(C)COC1F",
   "barrier": 94.0,
   "error": 0.5
  }
 ]
}

---

{
 "reactant": "O=C1SCC=C1F",
 "reactions_kcal_mol": [
  {
   "product": "[O-]C1=C(F)CC=[S+]1",
   "barrier": 57.6,
   "error": 0.5,
   "type": "[1,2] hydrogen shift"
  },
  {
   "product": "C=CC1(F)SC1=O",
   "barrier": 59.5,
   "error": 2.1,
   "type": "[1,3] shift of a group"
  },
  {
   "product": "O=C=C(F)C1CS1",
   "barrier": 62.7,
   "error": 0.5,
   "type": "[1,3] shift of a group"
  },
  {
   "product": "O=C=C(F)/C=C\\S",
   "barrier": 67.6,
   "error": 0.5
  },
  {
   "product": "FC1=CCS1.[C-]#[O+]",
   "barrier": 103.7,
   "error": 2.1,
   "type": "loss of carbon monoxide"
  },
  {
   "product": "Oc1sccc1F",
   "barrier": 112.1,
   "error": 0.5,
   "type": "[1,5] hydrogen shift"
  }
 ]
}

---

{
 "reactant": "CB1C(=O)N=C1S",
 "reactions_kcal_mol": [
  {
   "product": "C[BH-](C#[O+])N=C=S",
   "barrier": 54.1,
   "error": 0.5
  }
 ]
}

---

{
 "reactant": "[BH3-]O[S+](C)C1=CC1",
 "reactions_kcal_mol": [
  {
   "product": "BO[S+](C)[C-]1CC1",
   "barrier": 6.3,
   "error": 0.5,
   "type": "[1,5] hydrogen shift"
  }
 ]
}

---

{
 "reactant": "C/C=C/C=N/O.NSC=S",
 "reactions_kcal_mol": [
  {
   "product": "C/C=C/[C@H](N=O)[C@H](S)SN",
   "barrier": 37.9,
   "error": 0.7,
   "type": "addition"
  }
 ]
}

---

{
 "reactant": "C/C=C/C(C)C(=S)CC",
 "reactions_kcal_mol": [
  {
   "product": "CC[C@H]1S[C@@H](C)C=C1C",
   "barrier": 46.9,
   "error": 0.6
  },
  {
   "product": "C=C[C@H]1[C@@H](C)[C@@]1(S)CC",
   "barrier": 53.1,
   "error": 0.7
  },
  {
   "product": "C/C=C1\\S[C@H](C)C[C@H]1C",
   "barrier": 58.1,
   "error": 0.6
  },
  {
   "product": "C/C=C/C(C)=C(/S)CC",
   "barrier": 58.3,
   "error": 0.6,
   "type": "[1,3] hydrogen shift"
  },
  {
   "product": "C/C=C1\\S[C@H](C)C[C@@H]1C",
   "barrier": 58.6,
   "error": 0.7
  },
  {
   "product": "CCC1=C(C)CC(C)S1",
   "barrier": 58.7,
   "error": 0.8
  },
  {
   "product": "C/C=C1/S[C@H](CC)[C@@H]1C",
   "barrier": 62.7,
   "error": 2.1
  }
 ]
}